Computed reactions, easiest found (gas phase, electronic energies; products apart; closed-shell steps only; from a machine-learned potential, ±0.5 kcal/mol)

**C=C=C(C=C)CCOF**

| product | barrier (kcal/mol) | reaction energy (kcal/mol) |
|---|---|---|
| C=C=C(C=C)CC=O.F | 42.5 | -73.1 |


**OCC(O)Cc1ccccc1**

| product | barrier (kcal/mol) | reaction energy (kcal/mol) |
|---|---|---|
| C=C1C=CC=CC1.O=CCO | 64.0 | 48.0 |
| Cc1ccccc1.O=CCO | 90.6 | 16.0 |
| C=O.OCCc1ccccc1 | 107.9 | 23.4 |